[1,3] shift of a group, calculated barrier and reaction energy (electronic energies, gas phase; closed-shell steps only)

(barrier, reaction energy; kcal/mol)
ON=C=C(Cl)CCCF>>N#CC(O)(Cl)CCCF  28.2 ± 2.1  -58.7 ± 0.6
C#CCC=S>>C=C=CC=S  54.2 ± 2.0  -7.3 ± 0.3
CS/C(C)=N/CO>>CC(=S)N(C)CO  62.4 ± 0.5  -7.2 ± 0.5
CN(C)C(=S)CP(C)C>>C/N=C(\CP(C)C)SC  67.0 ± 0.6  5.6 ± 0.6
CC#CCC(=S)OC(C)=O>>C=C=C(C)C(=S)OC(C)=O  65.4 ± 0.7  -3.0 ± 0.7
O=C=C1CCCC(Cl)S1>>O=C1C(=S)CCCC1Cl  57.7 ± 2.1  0.3 ± 0.6
C[BH2-]C(C)C#[O+]>>BC(C)C(C)=O  19.9 ± 0.4  -16.4 ± 0.4
[SiH3]CC(=S)Br>>C=C(Br)S[SiH3]  33.1 ± 0.4  -5.4 ± 0.3
CCCOC(CC)N=C=O>>CC/C=N/C(=O)OCCC  46.7 ± 0.7  -0.3 ± 0.7
CC(O)C#CCl>>CC=C=C(O)Cl  63.7 ± 0.4  -6.5 ± 0.4
CC#CCC(=S)C(F)(F)F>>C=C=C(C)C(=S)C(F)(F)F  52.6 ± 0.7  -3.8 ± 0.7
[SiH3]CC=S>>C=CS[SiH3]  31.5 ± 0.3  -10.1 ± 0.3
CNCSC(C)(C)NC>>CNC[NH+](C)C(C)(C)[S-]  46.4 ± 0.6  18.2 ± 0.6
NC(CO)N=C=O>>NC(=O)/N=C/CO  49.1 ± 0.5  -3.6 ± 0.5
C=CC1(Cl)CN1>>ClC1=CCNC1  47.9 ± 2.0  -20.3 ± 0.4
NCCC(=S)Cl>>C=C(Cl)SCN  45.1 ± 0.4  4.2 ± 0.4
N#CCC(=S)CN>>C=C=NC(=S)CN  75.2 ± 0.5  25.3 ± 0.5
CC(C)P(C)#CC#[N+][S-]>>CC(C)P(C)C(=S)C#N  49.5 ± 2.1  -56.6 ± 2.1
CC(=S)CO>>C=C(C)SO  72.6 ± 0.4  11.8 ± 0.4
CC(C)=CC#CCCl>>C=C=C(Cl)C=C(C)C  54.6 ± 2.1  3.2 ± 0.6
C/C=C1\OCCC1[SiH3]>>CC([SiH3])C1=CCCO1  46.0 ± 0.6  0.9 ± 0.6
C=CS/C=C/CC>>CC/C=C/CC=S  81.6 ± 2.1  -1.9 ± 0.5
FC(F)(F)OCC=S>>C=CSOC(F)(F)F  61.5 ± 2.1  10.1 ± 0.6
O=CC1(C(Cl)=C=S)CC1>>O=CC1=C(Cl)C(=S)CC1  48.4 ± 0.6  -36.3 ± 0.6
CS[C@@]1(C=S)C[C@H]1C>>CSC1=CSC(C)C1  35.2 ± 2.1  -24.4 ± 0.6